Calculated reactions, lowest barriers found (gas phase, no zero-point energy; reactants and products apart; closed-shell steps only)

C=C/C=C/OC.Oc1ccc[nH]1

| product | reaction energy (kcal/mol) | barrier (kcal/mol) |
|---|---|---|
| CO/C=C/CCC1C=CNC1=O | -28.1 ± 0.8 | 28.0 ± 0.8 |
| CO[C@H]1C=CC[C@H]2C=C(O)N[C@H]21 | -19.0 ± 0.8 | 29.6 ± 0.9 |
| CO/C=C/CCC1C=CN=C1O | -16.0 ± 0.8 | 48.9 ± 0.8 |
| COC/C=C/Cn1cccc1O | -12.3 ± 0.8 | 75.1 ± 0.9 |

---

C=C(N)C(C)/C(C)=C/C

| product | reaction energy (kcal/mol) | barrier (kcal/mol) |
|---|---|---|
| C=C1N[C@](C)(CC)[C@@H]1C | 6.5 ± 0.6 | 63.8 ± 2.1 |
| C=C1N[C@H](C)[C@@H](C)[C@@H]1C | -14.1 ± 0.6 | 72.8 ± 2.1 |
| C=C([NH3+])[C-](C)/C(C)=C/C | 55.0 ± 0.6 | 77.5 ± 0.6 |
| C/C=C(\C)CC.C=C=N | 30.1 ± 0.6 | 105.1 ± 0.7 |